Calculated reactions, lowest barriers found (gas phase, electronic energies; products apart; from a machine-learned potential, ±2 kJ/mol)

# CC(=O)OCCCC#N
  C=CCC#N.CC(=O)O   activation energy 223 kJ/mol   energy change 69 kJ/mol  (loss of acetic acid)
  CC1(O)N=C=CCCO1   activation energy 274 kJ/mol   energy change 212 kJ/mol
  C=C(O)OCCCC#N   activation energy 317 kJ/mol   energy change 111 kJ/mol  ([1,3] hydrogen shift)
  C=C=N.C=COC(C)=O   activation energy 322 kJ/mol   energy change 215 kJ/mol
  C=C=O.N#CCCCO   activation energy 322 kJ/mol   energy change 168 kJ/mol  (loss of ketene)
  CC(=O)OCCC=C=N   activation energy 391 kJ/mol   energy change 115 kJ/mol
  CC(=O)OC1CCC1=N   activation energy 434 kJ/mol   energy change 93 kJ/mol

---

# CC(=O)OCCCN
  CC(=O)NCCCO   activation energy 193 kJ/mol   energy change -27 kJ/mol
  C=CCN.CC(=O)O   activation energy 219 kJ/mol   energy change 66 kJ/mol  (loss of acetic acid)
  C=CCOC(C)=O.N   activation energy 285 kJ/mol   energy change 66 kJ/mol  (loss of ammonia)
  C=C(O)OCCCN   activation energy 311 kJ/mol   energy change 107 kJ/mol  ([1,3] hydrogen shift)
  C=C=O.NCCCO   activation energy 324 kJ/mol   energy change 159 kJ/mol  (loss of ketene)
  C[C@@]1(O)OCC[C@@H]1N   activation energy 375 kJ/mol   energy change 18 kJ/mol
  CC(=O)C(N)CCO   activation energy 386 kJ/mol   energy change 33 kJ/mol
  C=O.CC(=O)CCN   activation energy 408 kJ/mol   energy change 125 kJ/mol  (loss of formaldehyde)
  C.NC1CCOC1=O   activation energy 431 kJ/mol   energy change 20 kJ/mol  (loss of methane)
  C[C]O.NCCC=O   activation energy 446 kJ/mol   energy change 333 kJ/mol
  C=N.CCOC(C)=O   activation energy 448 kJ/mol   energy change 88 kJ/mol

---

# C=C(C)CCOC(C)=O
  C=CC(=C)C.CC(=O)O   activation energy 217 kJ/mol   energy change 51 kJ/mol  (loss of acetic acid)
  CC1=CCOC(C)(O)C1   activation energy 254 kJ/mol   energy change 16 kJ/mol
  C=C1OCCC(C)CO1   activation energy 296 kJ/mol   energy change 84 kJ/mol
  C=C1CCOC(C)OC1   activation energy 300 kJ/mol   energy change 88 kJ/mol
  C=C(C)CCOC(=C)O   activation energy 313 kJ/mol   energy change 112 kJ/mol  ([1,3] hydrogen shift)
  CC1=CCOC(C)OC1   activation energy 316 kJ/mol   energy change 85 kJ/mol
  C=C(C)CCO.C=C=O   activation energy 324 kJ/mol   energy change 169 kJ/mol  (loss of ketene)